Computed reactions and their energies (gas phase, no zero-point energy; products apart; closed-shell steps only)

Start: NC1=C[C@@H]2C[C@@H]2C1
  N[C@@]12C=CC[C@@H]1C2   ΔE +16 ± 2 kJ/mol
  NC1C=CCC=C1   ΔE -25 ± 2 kJ/mol
  NC1=CCCC=C1   ΔE -46 ± 2 kJ/mol
  CC1C=CC(N)=C1   ΔE -41 ± 2 kJ/mol
  C=C1C=CC(N)C1   ΔE -20 ± 2 kJ/mol
  NC1=CC=CCC1   ΔE -55 ± 2 kJ/mol

Start: CCC(O)SO
  CCC=O.OS   ΔE +73 ± 2 kJ/mol
  CCC(O)=S.O   ΔE -57 ± 2 kJ/mol
  C/C=C/O.OS   ΔE +110 ± 2 kJ/mol
  C/C=C/SO.O   ΔE +56 ± 2 kJ/mol
  CC.O=CSO   ΔE +33 ± 2 kJ/mol

Start: C=C/C=C(/C)C(=O)OC
  COC1=C(C)C=CCO1   ΔE +71 ± 2 kJ/mol
  COC/C=C\C(C)=C=O   ΔE +126 ± 2 kJ/mol

Start: C=CCC(CC)SCNC
  C=CCC(S)CC.C=NC   ΔE +65 ± 3 kJ/mol
  C=CC/C=C/C.CNCS   ΔE +79 ± 3 kJ/mol
  CC[C@@H]1CCC[C@@H](NC)S1   ΔE -110 ± 3 kJ/mol

Start: CO[C@@H]1C=C(N)[C@](F)(C#N)N1
  COC1C=C(N)C(C#N)=N1.F   ΔE +29 ± 3 kJ/mol
  CO.N#CC1(F)N=CC=C1N   ΔE +68 ± 3 kJ/mol
  COC1C=C(N)C(F)=N1.[C-]#[NH+]   ΔE +129 ± 3 kJ/mol
  COC(C=C=N)NC(F)=C=N   ΔE +243 ± 3 kJ/mol
  CO[C@@H]1C[C@@](N)(F)C(C#N)=N1   ΔE -31 ± 3 kJ/mol

Start: C=C(N(C)C)C(C)(O)SC
  C=C(C(C)=O)N(C)C.CS   ΔE +39 ± 3 kJ/mol
  [CH-]=C([NH+](C)C)C(C)(O)SC   ΔE +262 ± 3 kJ/mol
  C.C=C(C(=O)SC)N(C)C   ΔE -7 ± 3 kJ/mol

Start: N#CC=C=C/C(N)=C/N
  N#CC#C/C=C(\N)CN   ΔE -13 ± 3 kJ/mol
  N#CC1=CC=C(N)C1N   ΔE -131 ± 3 kJ/mol
  N=C=CC1=CC(=N)C1N   ΔE +70 ± 3 kJ/mol

Start: CCC#COB(C)N
  CCC(=C=O)B(C)N   ΔE -51 ± 2 kJ/mol
  CB=N.CCC=C=O   ΔE +132 ± 2 kJ/mol
  C=C=C(C)OB(C)N   ΔE -24 ± 2 kJ/mol
  CB(N)OC=C1CC1   ΔE +4 ± 2 kJ/mol